Computed activation energies (electronic energies, gas phase; relative to the pair in contact; machine-learned potential, ±0.018 eV)

reaction, barrier (eV)
O.[C-]#CC(F)F>>O/C=[C-]\C(F)F,1.31
O.[C-]#CC(F)F>>C#CC(F)F.[OH-],1.40